Lowest calculated barriers found (gas phase, electronic energies; ±0.6 kcal/mol)

Reactant: C[Si@H]1C[C@]1(N)OC#N
Product: C=C(N)[SiH](C)N=C=O
Reaction energy: -71.1 kcal/mol
Barrier: 13.8 kcal/mol